Loss of methanol, calculated (gas phase, no zero-point energy; products apart; closed-shell steps only; from a machine-learned potential)

(barrier, reaction energy; eV)
- COC(=N)CCC(C)O → CC(O)CCC#N.CO: 2.81 ± 0.03, 0.49 ± 0.03
- CO[C@]1(O)SC(=O)[C@H]1C → CC1C(=O)SC1=O.CO: 1.84 ± 0.03, 0.28 ± 0.03
- COC1(N)CNOCN1 → CO.N=C1CNOCN1: 2.20 ± 0.03, 0.55 ± 0.03
- C=NCC(C)(OC)OCC → C=NCC(=C)OCC.CO: 2.86 ± 0.03, 0.92 ± 0.03
- COCCC(C)(F)CO → C=CC(C)(F)CO.CO: 3.08 ± 0.03, 0.75 ± 0.03
- COC(N)=C=CCCl → CO.N=C=C=CCCl: 2.69 ± 0.02, 1.11 ± 0.02
- C/C=C/[C@](C)(OC)[C@H](C)F → C=C(/C=C/C)C(C)F.CO: 2.92 ± 0.03, 0.65 ± 0.03
- CCC1=C(COC)C1C → C=C1/C(=C\C)C1C.CO: 2.76 ± 0.02, 0.45 ± 0.02
- CO[C@](C)([C@H](C)Cl)N(C)C → C=C(C(C)Cl)N(C)C.CO: 2.35 ± 0.03, 0.66 ± 0.03
- C=C1CCOCC1OCO → C=C1CCOCC1=O.CO: 3.35 ± 0.02, 0.46 ± 0.02
- C/C=C(\C)C([SiH3])(CP)OC → C/C=C(\C)C(=[SiH2])CP.CO: 2.82 ± 0.03, 1.11 ± 0.03
- CO[C@]1(C)C[C@H](C)[C@H]1C → CC1=C[C@H](C)[C@H]1C.CO: 3.15 ± 0.02, 0.95 ± 0.02